Calculated reaction path (gas phase, electronic energies; machine-learned potential, ±3 kJ/mol)

COCC(N)(Cl)OC → COCC(=N)OC.Cl (loss of hydrogen chloride)

18
reactant, positions in Å
C -2.674 0.649 -0.402
O -1.606 -0.272 -0.444
C -0.383 0.344 -0.150
C 0.699 -0.724 -0.145
N 0.615 -1.523 -1.292
Cl 0.393 -1.746 1.425
O 1.977 -0.229 -0.080
C 2.259 0.686 0.969
H -2.778 1.080 0.598
H -3.578 0.105 -0.654
H -2.525 1.457 -1.125
H -0.422 0.846 0.820
H -0.113 1.071 -0.927
H 1.303 -2.262 -1.265
H -0.315 -1.905 -1.384
H 1.772 1.646 0.798
H 1.956 0.277 1.932
H 3.335 0.826 0.954

18
transition state, 67 kJ/mol above the reactant
C -2.685 0.693 -0.641
O -1.532 -0.094 -0.894
C -0.380 0.480 -0.356
C 0.721 -0.529 -0.438
N 0.474 -1.750 -0.775
Cl 1.212 -2.300 1.953
O 1.951 -0.218 -0.181
C 2.222 0.763 0.843
H -2.830 0.828 0.432
H -3.529 0.155 -1.057
H -2.600 1.669 -1.124
H -0.505 0.712 0.710
H -0.090 1.396 -0.882
H 1.054 -2.427 -0.243
H -0.495 -1.972 -0.946
H 1.693 1.691 0.644
H 1.941 0.308 1.792
H 3.291 0.926 0.795

18
product, 23 kJ/mol relative to the reactant
C -2.733 0.783 -0.675
O -1.645 -0.119 -0.645
C -0.479 0.491 -0.177
C 0.610 -0.552 -0.111
N 0.470 -1.759 -0.458
Cl 2.460 -4.047 0.199
O 1.821 -0.167 0.329
C 1.977 1.117 0.919
H -2.924 1.194 0.321
H -3.600 0.223 -1.006
H -2.542 1.605 -1.369
H -0.640 0.922 0.819
H -0.165 1.305 -0.841
H 1.646 -3.058 -0.117
H -0.476 -1.917 -0.788
H 1.765 1.916 0.211
H 1.351 1.224 1.804
H 3.018 1.172 1.214

Bond lengths, start to saddle to product (Å; atoms in order): C4–Cl6 1.90, 3.02, 3.97; N5–H14 1.01, 1.04, 1.79; Cl6–H14 2.89, 2.21, 1.32


O=C[C@@H]1CC[C@H]1c1ccncc1 → CCC(C=C=O)c1ccncc1

23
reactant, positions in Å
C 1.080 -0.872 -1.433
C 1.844 0.418 -1.789
C 1.087 1.131 -0.640
C 0.009 0.014 -0.751
C 0.628 2.530 -0.886
O 0.860 3.474 -0.169
C -0.689 -0.478 0.475
C -2.072 -0.631 0.504
C -2.682 -1.130 1.648
N -2.018 -1.478 2.751
C -0.690 -1.323 2.722
C 0.009 -0.836 1.627
H 0.752 -1.522 -2.240
H 1.618 -1.458 -0.690
H 2.929 0.416 -1.738
H 1.530 0.807 -2.759
H 1.633 1.079 0.300
H -0.732 0.319 -1.495
H 0.032 2.662 -1.812
H -2.671 -0.369 -0.358
H -3.756 -1.258 1.682
H -0.161 -1.604 3.623
H 1.086 -0.742 1.681

23
transition state, 296 kJ/mol above the reactant
C 1.443 -0.260 -0.907
C 2.010 0.632 -1.975
C -0.101 1.617 -0.476
C -0.007 0.111 -0.608
C 0.343 2.443 -1.533
O 0.441 3.656 -1.624
C -0.594 -0.607 0.586
C -1.860 -0.260 1.061
C -2.400 -0.949 2.136
N -1.781 -1.956 2.763
C -0.577 -2.288 2.302
C 0.053 -1.652 1.235
H 1.517 -1.310 -1.208
H 2.026 -0.127 0.008
H 1.923 0.340 -3.013
H 2.802 1.327 -1.741
H -0.715 2.061 0.297
H -0.634 -0.178 -1.465
H 0.586 1.785 -2.433
H -2.426 0.537 0.600
H -3.378 -0.684 2.516
H -0.083 -3.106 2.809
H 1.033 -1.989 0.928

23
product, -13 kJ/mol relative to the reactant
C 1.283 -0.416 -1.103
C 1.839 0.240 -2.357
C 0.571 1.696 0.073
C 0.113 0.372 -0.506
C 0.215 2.845 -0.453
O -0.109 3.853 -0.937
C -0.646 -0.401 0.552
C -2.025 -0.259 0.678
C -2.696 -0.960 1.671
N -2.096 -1.780 2.537
C -0.774 -1.911 2.414
C -0.014 -1.254 1.452
H 0.939 -1.428 -1.332
H 2.074 -0.512 -0.356
H 2.678 -0.326 -2.756
H 2.183 1.253 -2.148
H 1.193 1.726 0.956
H -0.591 0.584 -1.315
H 1.075 0.299 -3.133
H -2.575 0.391 0.011
H -3.769 -0.862 1.775
H -0.295 -2.580 3.117
H 1.053 -1.421 1.415

Bond lengths, start to saddle to product (Å; atoms in order): C2–C3 1.55, 2.77, 3.10; C5–H19 1.11, 1.14, 3.80; C2–H19 2.88, 1.89, 1.09


CO[C@H]1CC[C@H]1OC(F)(F)F → C=C(OC)C(C)OC(F)(F)F

20
reactant, positions in Å
C -0.034 1.644 0.251
C 1.419 1.373 -0.211
C 1.040 -0.095 -0.448
C -0.433 0.354 -0.500
O 1.321 -0.825 0.754
C 1.523 -2.137 0.587
F 0.548 -2.741 -0.090
F 1.623 -2.698 1.779
F 2.659 -2.389 -0.084
O -1.355 -0.521 0.060
C -2.660 0.016 0.029
H -0.500 2.578 -0.046
H -0.136 1.497 1.325
H 1.658 1.873 -1.147
H 2.217 1.534 0.507
H 1.452 -0.620 -1.306
H -0.691 0.587 -1.541
H -3.319 -0.717 0.483
H -2.982 0.206 -0.999
H -2.717 0.950 0.595

20
transition state, 341 kJ/mol above the reactant
C -0.906 1.199 0.712
C 1.810 0.928 -0.860
C 1.082 -0.143 -0.127
C -0.341 0.354 -0.281
O 1.566 -0.274 1.232
C 1.425 -1.489 1.774
F 0.163 -1.928 1.735
F 1.811 -1.432 3.037
F 2.170 -2.413 1.152
O -1.108 -0.600 -0.941
C -2.384 -0.148 -1.349
H -1.888 1.625 0.578
H -0.246 1.663 1.430
H 1.727 1.927 -0.453
H 2.678 0.702 -1.465
H 1.166 -1.103 -0.633
H 0.052 1.138 -1.152
H -2.810 -0.942 -1.953
H -2.301 0.762 -1.948
H -3.033 0.039 -0.493

20
product, -47 kJ/mol relative to the reactant
C -1.154 0.886 0.883
C 1.692 0.568 -1.116
C 0.872 -0.229 -0.123
C -0.568 0.211 -0.106
O 1.467 -0.037 1.174
C 1.618 -1.143 1.907
F 0.470 -1.801 2.103
F 2.107 -0.797 3.084
F 2.464 -2.018 1.346
O -1.139 -0.171 -1.276
C -2.493 0.202 -1.461
H -2.186 1.194 0.842
H -0.578 1.127 1.760
H 1.736 1.609 -0.800
H 2.702 0.170 -1.174
H 0.902 -1.287 -0.381
H 1.227 0.515 -2.097
H -2.773 -0.164 -2.443
H -2.603 1.286 -1.423
H -3.128 -0.254 -0.701

Bond lengths, start to saddle to product (Å; atoms in order): C1–C2 1.55, 3.15, 3.49; C4–H17 1.10, 1.24, 2.70; C2–H17 2.62, 1.79, 1.09